Calculated reaction path (gas phase, electronic energies; machine-learned potential, ±0.5 kcal/mol)

NN=C=NC1C=C1 → N#CN(N)C1C=C1 ([3,3] sigmatropic shift)

Reactant (Å):
N 1.541 -2.318 0.422
N 0.202 -1.841 0.336
C -0.066 -0.694 0.689
N -0.488 0.378 1.105
C -0.522 1.567 0.263
C -0.137 1.525 -1.173
C -1.409 1.603 -0.928
H 1.466 -3.320 0.315
H 1.888 -2.147 1.360
H -0.371 2.451 0.868
H 0.670 1.426 -1.876
H -2.426 1.629 -1.271

Transition state (Å), 27.7 kcal/mol above it:
N 1.472 -1.552 -0.086
N 0.079 -1.255 0.015
C -0.329 -0.706 1.102
N -0.830 0.149 1.772
C -0.509 1.485 0.287
C -0.059 0.696 -0.834
C -1.293 1.252 -0.809
H 1.543 -2.528 -0.336
H 1.934 -1.427 0.807
H -0.208 2.285 0.936
H 0.790 0.461 -1.450
H -2.240 1.396 -1.293

Product (Å), at -9.3 kcal/mol:
N 1.526 -1.148 0.247
N 0.165 -0.834 -0.021
C -0.686 -0.957 1.011
N -1.427 -1.105 1.896
C -0.098 1.715 -0.295
C 0.011 0.344 -0.868
C -1.199 1.187 -0.741
H 1.602 -2.152 0.321
H 1.803 -0.742 1.137
H 0.413 2.543 0.160
H 0.497 0.157 -1.817
H -2.256 1.251 -0.920

Changing bonds at start, saddle and product (Å; atoms numbered as listed): N4–C5 1.46, 2.02, 3.81; N2–C6 3.70, 2.13, 1.46